Lowest calculated barriers found (gas phase, no zero-point energy; products apart, ions in contact; closed-shell steps only; machine-learned potential)

Start: C=C(C(=O)OC)C(C)OC

| product | barrier (kcal/mol) | reaction energy (kcal/mol) | kind |
|---|---|---|---|
| C/C=C(/C)C(=O)OC.C=O | 47.0 ± 0.4 | 10.4 ± 0.4 | loss of formaldehyde |
| C/C=C(\C)C(=O)OC.C=O | 47.0 ± 0.4 | 8.7 ± 0.4 | loss of formaldehyde |
| COC1=C(C(C)OC)CO1 | 65.0 ± 0.4 | 42.7 ± 0.4 | ring closure (ring of 4) |
| C=O.COC(C)C(C)=C=O | 69.0 ± 0.4 | 34.7 ± 0.4 | loss of formaldehyde |
| CO/C(O)=C1/CCOC1C | 82.4 ± 0.5 | 9.3 ± 0.4 |  |
| C=C1[C@@H](C)OC[C@@]1(O)OC | 90.7 ± 0.4 | 10.4 ± 0.4 |  |
| COC(=O)[C@@H]1CCO[C@@H]1C | 92.8 ± 0.5 | -17.8 ± 0.4 |  |
| C=C([C]O)C(C)OC.C=O | 106.5 ± 0.4 | 85.0 ± 0.4 | loss of formaldehyde |

Start: CN=C1CC(C)C1

| product | barrier (kcal/mol) | reaction energy (kcal/mol) | kind |
|---|---|---|---|
| C=CCC(=C)NC | 57.3 ± 2.1 | -0.2 ± 0.5 |  |
| C=C=NC.C=CC | 61.5 ± 0.6 | 29.2 ± 0.5 | retro-[2+2] cycloaddition |
| C=C(/C=C/C)NC | 76.1 ± 0.5 | -3.9 ± 0.5 |  |
| CNC1=CC(C)C1 | 81.0 ± 0.5 | 5.3 ± 0.5 | [1,3] hydrogen shift |

Start: CNCC(C)OC

| product | barrier (kcal/mol) | reaction energy (kcal/mol) | kind |
|---|---|---|---|
| C=CCNC.CO | 70.7 ± 0.5 | 20.4 ± 0.5 | loss of methanol |
| C/C=C/NC.CO | 74.2 ± 0.5 | 15.0 ± 0.5 | loss of methanol |
| CC(O)CN(C)C | 76.2 ± 0.5 | -7.8 ± 0.5 |  |
| C=NC.CCOC | 107.0 ± 0.5 | 21.5 ± 0.5 |  |

Start: CC1OC(=O)C(O)=C=C1N

| product | barrier (kcal/mol) | reaction energy (kcal/mol) | kind |
|---|---|---|---|
| CC1OC(=O)C(O)=CC1=N | 26.4 ± 0.7 | -41.3 ± 0.7 | [1,3] hydrogen shift |
| CC1OC(=O)C(=O)C=C1N | 26.5 ± 0.7 | -40.2 ± 0.7 | [1,3] hydrogen shift |
| C/C=C(/N)C#CO.O=C=O | 27.0 ± 0.8 | -5.3 ± 0.7 | retro-[4+2] cycloaddition |
| C[C@@]12OC(=O)C(O)=C1[C@H]2N | 51.1 ± 0.7 | 17.6 ± 0.7 |  |
| CC=O.NC#CC(O)=C=O | 60.3 ± 0.7 | 43.0 ± 0.7 | retro-[4+2] cycloaddition |

Start: CC(N)(Cl)N(O)CN

| product | barrier (kcal/mol) | reaction energy (kcal/mol) | kind |
|---|---|---|---|
| C/C(N)=[N+](/O)CN.[Cl-] | 18.2 ± 0.6 | -11.0 ± 0.6 | dissociation |
| CC(=N)[NH+](O)CN.[Cl-] | 52.6 ± 0.6 | 29.9 ± 0.6 | loss of chloride |
| CC(N)(Cl)/N=C/N.O | 66.6 ± 0.6 | -35.1 ± 0.6 | loss of water |
| C=N.CC(N)(Cl)NO | 70.4 ± 0.6 | 21.4 ± 0.6 |  |

Start: COC1=CCCCC1(Cl)CO

| product | barrier (kcal/mol) | reaction energy (kcal/mol) | kind |
|---|---|---|---|
| C=O.COC1=C(Cl)CCCC1 | 47.9 ± 0.8 | 26.3 ± 0.8 | loss of formaldehyde |
| COC1=C(CO)CCC=C1.Cl | 47.9 ± 0.8 | 22.5 ± 0.8 | loss of hydrogen chloride |
| COC1=CCCC=C1CO.Cl | 51.9 ± 0.8 | 18.4 ± 0.8 | loss of hydrogen chloride |
| C[C@@H]1CCC[C@@](Cl)(CO)C1=O | 75.4 ± 2.1 | -19.1 ± 0.8 | [1,3] shift of a group |
| CO[C@@H]1[C@@H]2CCC[C@@]1(Cl)CO2 | 94.2 ± 0.8 | -1.2 ± 0.8 |  |
| C=O.COC1=CCCCC1Cl | 96.7 ± 0.8 | 24.1 ± 0.8 | loss of formaldehyde |
| C=O.OCC1(Cl)C=CCCC1 | 109.3 ± 0.8 | 14.3 ± 0.8 | loss of formaldehyde |